Calculated reaction energies (gas phase, electronic energies; reactants and products apart; from a machine-learned potential, ±0.6 kcal/mol)

Start: O=C1OCN2COC1C2

| product | reaction energy (kcal/mol) | kind |
|---|---|---|
| C=[N+]([CH2-])COC(=O)C=O | +52.5 |  |
| C=O.O=CC1CN=CO1 | +29.9 | loss of formaldehyde |
| O=CC1CN(C=O)CO1 | +3.8 |  |
| O=CN1CC=C(O)OC1 | -3.4 |  |
| O=CC12CN(CO1)CO2 | +20.0 |  |

Start: CC[C@@H]1CC(=O)S[C@@]1(O)F

| product | reaction energy (kcal/mol) | kind |
|---|---|---|
| CCC1CC(=O)SC1=O.F | +1.1 | loss of hydrogen fluoride |
| CCC(CC(O)=S)C(=O)F | +2.0 |  |
| CCC(CC(=O)S)C(=O)F | -0.7 |  |
| CCC1=C(O)SC(=O)C1.F | +18.0 | loss of hydrogen fluoride |
| CC[C@H](C=C=O)[C@](O)(F)S | +29.4 |  |
| CCCCC(=O)SC(=O)F | +8.9 |  |

Start: C[Si](C)(C)N(Br)C(=O)O

| product | reaction energy (kcal/mol) | kind |
|---|---|---|
| C[Si](C)(C)O/C(O)=N/Br | +0.6 | [1,3] shift of a group |
| C[Si](C)(C)NBr.O=C=O | +0.5 | loss of carbon dioxide |
| CN(C(=O)O)[Si](C)(C)Br | -47.5 |  |

Start: C/C=N/CON.C=C=NC=O

| product | reaction energy (kcal/mol) | kind |
|---|---|---|
| C=C=NC(O)N(C=C)CON | -8.7 | addition |
| C/C(=N\C=O)C(C)/N=C\ON | -42.1 | addition |

Start: O=C1NC12CC=C2F

| product | reaction energy (kcal/mol) | kind |
|---|---|---|
| N=C1CC=C1F.[C-]#[O+] | -19.2 | retro-[2+1] cycloaddition |
| C=C/C(F)=C1/NC1=O | +1.2 | ring opening |
| O=C=NC1CC=C1F | -35.0 |  |
| NC(=O)C1=C(F)C=C1 | -1.2 |  |
| OC1=NC12CC=C2F | +6.7 | [1,3] hydrogen shift |

Start: C=C/C(=N/SS)OCCl

| product | reaction energy (kcal/mol) | kind |
|---|---|---|
| C=C/C(=[NH+]/S[S-])OCCl | +17.6 | [1,3] hydrogen shift |
| C=O.SSN=C=CCCl | +29.0 | loss of formaldehyde |
| CC=C=NSS.O=CCl | +15.9 |  |